Calculated start, saddle point and product (gas phase, no zero-point energy; from a machine-learned potential, ±0.06 eV)

C=C(C)ON=C=C=C=S → C#CC.O=NC=C=C=S

14
reactant, positions in Å
C 0.22 2.04 0.73
C -0.46 1.31 -0.15
C -1.50 1.79 -1.10
O -0.32 -0.06 -0.32
N 0.66 -0.59 0.52
C 0.84 -1.81 0.46
C 1.16 -3.04 0.55
C 1.42 -4.29 0.62
S 1.73 -5.81 0.70
H 0.03 3.10 0.78
H 0.96 1.61 1.38
H -2.45 1.28 -0.92
H -1.65 2.86 -0.98
H -1.21 1.58 -2.12

14
transition state, 3.19 eV above the reactant
C -0.48 0.87 0.91
C -0.87 1.32 -0.17
C -1.47 2.07 -1.26
O -0.09 -0.13 -1.63
N 0.80 -0.82 -1.13
C 0.87 -1.30 0.09
C 1.42 -2.28 0.79
C 1.82 -3.04 1.71
S 2.31 -4.05 2.82
H -0.42 0.87 1.98
H 0.40 -0.33 0.66
H -2.11 1.43 -1.85
H -2.06 2.89 -0.85
H -0.70 2.48 -1.91

14
product, 1.82 eV relative to the reactant
C -0.70 1.43 1.70
C -1.04 1.78 0.60
C -1.45 2.20 -0.73
O 0.26 -0.43 -2.28
N 0.88 -1.35 -1.76
C 0.71 -1.36 -0.33
C 1.31 -2.30 0.38
C 1.87 -3.19 1.09
S 2.57 -4.29 1.96
H -0.40 1.13 2.68
H 0.09 -0.57 0.09
H -1.95 1.39 -1.25
H -2.13 3.05 -0.67
H -0.59 2.50 -1.33

Bond lengths, start to saddle to product (Å; atoms in order): C1–H11 1.08, 1.51, 2.68; C2–O4 1.39, 2.19, 3.86; C6–H11 3.54, 1.22, 1.09


NC12CN1O2 → C=NC(N)=O

9
reactant, positions in Å
N -0.99 0.05 1.05
C -0.13 0.20 -0.02
C 0.82 -0.69 -0.68
N 1.23 0.60 -0.01
O 0.09 1.34 -0.79
H -1.06 0.91 1.58
H -1.91 -0.24 0.76
H 0.87 -0.71 -1.76
H 1.17 -1.55 -0.12

9
transition state, 0.53 eV above the reactant
N -0.87 0.00 1.03
C -0.12 0.38 -0.10
C 0.89 -0.64 -0.69
N 1.33 0.54 -0.05
O -0.31 1.41 -0.86
H -0.93 0.79 1.67
H -1.81 -0.25 0.76
H 1.12 -0.80 -1.73
H 0.81 -1.49 -0.02

9
product, -3.73 eV relative to the reactant
N -0.77 0.74 1.33
C -0.53 0.23 0.11
C 1.11 -0.80 -1.08
N 0.83 -0.25 0.03
O -1.35 0.18 -0.79
H -0.02 0.76 2.00
H -1.66 1.14 1.54
H 2.11 -1.19 -1.23
H 0.38 -0.88 -1.88

Changing bonds at start, saddle and product (Å; atoms numbered as listed): C2–C3 1.46, 1.54, 2.27; N4–O5 1.57, 2.03, 2.37


CCCC1=C(C)[C@H](F)[C@@H]1C → C/C=C(CCC)\C(C)=C\F (ring opening)

25
reactant, positions in Å
C 2.46 -1.80 -1.61
C 1.15 -1.33 -0.99
C 1.27 0.08 -0.42
C 0.00 0.57 0.19
C -0.37 0.89 1.44
C 0.27 0.85 2.78
C -1.70 1.41 1.00
F -2.81 0.78 1.55
C -1.33 0.95 -0.44
C -2.19 -0.17 -0.99
H 3.26 -1.81 -0.88
H 2.76 -1.14 -2.43
H 2.37 -2.81 -2.02
H 0.85 -2.02 -0.20
H 0.36 -1.36 -1.74
H 2.07 0.10 0.33
H 1.57 0.76 -1.22
H 1.29 0.46 2.72
H -0.30 0.22 3.46
H 0.32 1.85 3.22
H -1.86 2.48 1.11
H -1.28 1.77 -1.16
H -1.80 -0.53 -1.94
H -2.23 -1.01 -0.29
H -3.22 0.17 -1.15

25
transition state, 1.56 eV above the reactant
C 2.88 -1.26 -1.60
C 1.46 -1.08 -1.08
C 1.24 0.30 -0.47
C -0.15 0.48 0.06
C -0.56 0.70 1.37
C 0.01 0.20 2.66
C -1.70 1.51 1.20
F -2.72 1.43 2.09
C -1.31 0.64 -0.75
C -2.50 -0.29 -0.70
H 3.60 -1.14 -0.80
H 3.11 -0.51 -2.37
H 3.02 -2.24 -2.04
H 1.24 -1.84 -0.33
H 0.74 -1.23 -1.89
H 1.96 0.47 0.33
H 1.42 1.06 -1.23
H 1.01 -0.19 2.50
H -0.60 -0.61 3.06
H 0.06 0.99 3.41
H -1.68 2.48 0.73
H -1.18 1.10 -1.73
H -2.40 -1.06 -1.47
H -2.58 -0.79 0.27
H -3.44 0.24 -0.89

25
product, -0.04 eV relative to the reactant
C 3.15 -0.87 -1.13
C 1.66 -0.94 -0.80
C 1.06 0.44 -0.57
C -0.41 0.40 -0.19
C -0.72 0.47 1.26
C -0.06 -0.51 2.19
C -1.51 1.44 1.70
F -1.82 1.58 3.00
C -1.35 0.29 -1.14
C -2.82 0.13 -0.96
H 3.71 -0.44 -0.30
H 3.32 -0.24 -2.00
H 3.56 -1.85 -1.34
H 1.51 -1.57 0.08
H 1.12 -1.42 -1.62
H 1.62 0.96 0.21
H 1.17 1.03 -1.48
H 1.02 -0.43 2.14
H -0.33 -1.53 1.93
H -0.37 -0.33 3.22
H -1.97 2.19 1.08
H -0.99 0.28 -2.17
H -3.18 -0.74 -1.52
H -3.09 -0.00 0.08
H -3.36 1.00 -1.34

Bond lengths, start to saddle to product (Å; atoms in order): C7–C9 1.56, 2.17, 3.06